Easiest reactions found, calculated (gas phase, no zero-point energy; products apart; closed-shell steps only; from a machine-learned potential, ±0.6 kcal/mol)

From Cc1ccc(CS(N)(=O)=O)cc1

| product | barrier (kcal/mol) | reaction energy (kcal/mol) | kind |
|---|---|---|---|
| Cc1ccc(C=S(N)(=O)O)cc1 | 71 | 47 | [1,3] hydrogen shift |
| CC1=CC2OS(=N)(=O)CC2C=C1 | 91 | 52 |  |

* * *

From CC(=O)NCS(N)(=O)=O

| product | barrier (kcal/mol) | reaction energy (kcal/mol) | kind |
|---|---|---|---|
| CC1(O)NCS(=N)(=O)O1 | 46 | 38 |  |
| CC(=O)NCS(=N)(=O)O | 48 | 26 | [1,3] hydrogen shift |
| C/C(O)=N\CS(N)(=O)=O | 50 | 13 | [1,3] hydrogen shift |
| CC(=O)NC=S(N)(=O)O | 67 | 48 | [1,3] hydrogen shift |

* * *

From C=CCS(N)(=O)=O

| product | barrier (kcal/mol) | reaction energy (kcal/mol) | kind |
|---|---|---|---|
| C=CCS(=N)(=O)O | 48 | 26 | [1,3] hydrogen shift |
| C=CC.N=S(=O)=O | 54 | 37 | loss of propene |
| C=CC=S(N)(=O)O | 66 | 44 | [1,3] hydrogen shift |
| N=S1(=O)CCCO1 | 76 | 17 |  |
| C/C=C/S(N)(=O)=O | 83 | 0 | [1,3] hydrogen shift |
| C/C=C\S(N)(=O)=O | 85 | 3 | [1,3] hydrogen shift |